Calculated relative energies of isomers, kcal/mol (gas phase, no zero-point energy; best shapes found; from a machine-learned potential, ±0.5 kcal/mol)

isomer,energy
C=CC(=S)C(=O)O,0
O=C(O)C1=CCS1,2
[OH+]=C1OCC=C1[S-],10
C=C=C(S)C(=O)O,13

---

isomer,energy
CC1(C)CCC(C=O)C1,0
CC1OC=CCC1(C)C,8
CC1(C)CC=COCC1,16
C=CC(C)(C)CCC=O,17
C[C@@H]1C[C@@]1(C)CCC=O,22
C=CC(C)(C)C/C=C/O,25